Partners for Nc1ccc(C=C=O)cc1: lowest computed barriers found (gas phase, electronic energies; relative to separate molecules; machine-learned potential, ±0.8 kcal/mol)

| partner | products | barrier (kcal/mol) | reaction energy (kcal/mol) |
|---|---|---|---|
| methylborane | C[BH-]1C2C(=[NH2+])C=C/C(=C/C=O)C12 | 12 | -11 |
| phosphaethene | C=PC(C=O)c1ccc(N)cc1 | 22 | -26 |
| silane | Nc1ccc(C([SiH3])C=O)cc1 | 25 | -28 |
| 1,3-butadiene | C=C[C@H]1C[C@H]2C=C(N)[C@@H]1C=C2C=C=O | 34 | 1 |
| vinyl alcohol | C=COC(=O)Cc1ccc(N)cc1 | 38 | -34 |
| water | Nc1ccc(CC(=O)O)cc1 | 41 | -34 |